Computed activation energies (gas phase, no zero-point energy; relative to separate molecules; closed-shell steps only)

reactant: BP1CC1=O.OC/C(O)=N/S
product: BPCC(=O)S/N=C(\O)CO
barrier: 7.2 ± 0.8 kcal/mol

---

reactant: C=NC/C=C/N.NNCC(O)F
product: C=NCC[C@@H](N)NNC[C@@H](O)F
barrier: 52.6 ± 0.9 kcal/mol

reactant: C=NC/C=C/N.NNCC(O)F
product: C=NC[C@@H](CN)O[C@@H](F)CNN
barrier: 55.8 ± 0.8 kcal/mol

reactant: C=NC/C=C/N.NNCC(O)F
product: C=NC[C@@H](CN)NNC[C@H](O)F
barrier: 65.0 ± 0.8 kcal/mol

reactant: C=NC/C=C/N.NNCC(O)F
product: C=NC[C@@H](CN)N(N)C[C@@H](O)F
barrier: 68.0 ± 0.8 kcal/mol

---

reactant: OCC(F)C(O)=S
product: O=C(S)C(F)CO
barrier: 31.5 ± 0.5 kcal/mol

reactant: OCC(F)C(O)=S
product: C=O.O/C(S)=C\F
barrier: 46.9 ± 0.5 kcal/mol

reactant: OCC(F)C(O)=S
product: O[C@@]1(S)OC[C@H]1F
barrier: 48.5 ± 0.5 kcal/mol

reactant: OCC(F)C(O)=S
product: OC/C(F)=C(/O)S
barrier: 61.6 ± 0.5 kcal/mol

reactant: OCC(F)C(O)=S
product: C=C(F)C(O)=S.O
barrier: 65.4 ± 0.5 kcal/mol

reactant: OCC(F)C(O)=S
product: F.O/C=C/C(O)=S
barrier: 68.9 ± 0.5 kcal/mol

---

reactant: O=NC1C=C(O)C1
product: C=C(O)/C=C\N=O
barrier: 29.8 ± 0.5 kcal/mol

reactant: O=NC1C=C(O)C1
product: O=NC1(O)C=CC1
barrier: 33.8 ± 2.1 kcal/mol

reactant: O=NC1C=C(O)C1
product: O/N=C1/C=C(O)C1
barrier: 63.4 ± 0.6 kcal/mol

reactant: O=NC1C=C(O)C1
product: CC(C=C=O)N=O
barrier: 75.4 ± 0.5 kcal/mol

---

reactant: C=C1CC[C@@H](CCl)O[C@H]1NO
product: C=C(/C=N/O)CCC(O)CCl
barrier: 54.0 ± 0.8 kcal/mol

reactant: C=C1CC[C@@H](CCl)O[C@H]1NO
product: C=C1CCC(CCl)OC1=N.O
barrier: 62.5 ± 0.8 kcal/mol

reactant: C=C1CC[C@@H](CCl)O[C@H]1NO
product: C=C1CCC(=C)C(NO)O1.Cl
barrier: 63.1 ± 0.8 kcal/mol

reactant: C=C1CC[C@@H](CCl)O[C@H]1NO
product: C[C@]12CC[C@@H](CCl)O[C@H]1NO2
barrier: 68.4 ± 0.8 kcal/mol

reactant: C=C1CC[C@@H](CCl)O[C@H]1NO
product: C=C(O)CCC(CCl)OC=N
barrier: 73.2 ± 2.2 kcal/mol

reactant: C=C1CC[C@@H](CCl)O[C@H]1NO
product: C=C(C/C=C/CCl)C(O)NO
barrier: 83.3 ± 0.8 kcal/mol

---

reactant: NC(=O)B1CC1N
product: NC1C[B-]1(N)C#[O+]
barrier: 11.5 ± 0.5 kcal/mol

reactant: NC(=O)B1CC1N
product: N.NC(=O)B1C=C1
barrier: 42.3 ± 0.5 kcal/mol

reactant: NC(=O)B1CC1N
product: N=C(O)B1CC1N
barrier: 43.4 ± 0.5 kcal/mol

---

reactant: C=CBOCC(=C)CC
product: C/C=C1/CCCBOC1
barrier: 41.7 ± 0.6 kcal/mol

reactant: C=CBOCC(=C)CC
product: C=C(CC)COB1CC1
barrier: 72.0 ± 0.7 kcal/mol

---

reactant: C/C([SiH3])=C(\F)C(C)S
product: C/C=C(\F)C(C)S[SiH3]
barrier: 44.0 ± 0.6 kcal/mol

reactant: C/C([SiH3])=C(\F)C(C)S
product: CC1=C(F)C(C)S[SiH2]1.[H][H]
barrier: 45.5 ± 0.6 kcal/mol

reactant: C/C([SiH3])=C(\F)C(C)S
product: C/C=C(\F)C(C)=[SiH2].S
barrier: 57.3 ± 2.1 kcal/mol

reactant: C/C([SiH3])=C(\F)C(C)S
product: CC([SiH3])=C=C(C)S.F
barrier: 67.2 ± 0.6 kcal/mol

reactant: C/C([SiH3])=C(\F)C(C)S
product: C.CC(=[SiH2])/C(F)=C/S
barrier: 80.2 ± 2.1 kcal/mol